Calculated reactions, lowest barriers found (gas phase, electronic energies; reactants and products apart; from a machine-learned potential, ±2 kJ/mol)

{"reactant": "CCO.O=CCF", "reactions_kj_mol": [{"product": "CCOC(O)CF", "barrier": 117, "reaction_energy": -68, "type": "addition"}, {"product": "CCOCC=O.F", "barrier": 277, "reaction_energy": -23}, {"product": "CCOC=O.CF", "barrier": 281, "reaction_energy": -63}]}